Lowest calculated barriers found (electronic energies, gas phase; reactants and products apart; closed-shell steps only; from a machine-learned potential, ±0.7 kcal/mol)

{
 "reactant": "C=COC.CC(=O)OC[Si](C)(C)Cl",
 "reactions_kcal_mol": [
  {
   "product": "C=C(OC[Si](C)(C)Cl)OC(C)OC",
   "barrier": 45.7,
   "reaction_energy": 11.2,
   "type": "addition"
  }
 ]
}

* * *

{
 "reactant": "C#CCC[Si](C)(C)Cl.C=COC",
 "reactions_kcal_mol": [
  {
   "product": "COC(C)C=C=CC[Si](C)(C)Cl",
   "barrier": 39.0,
   "reaction_energy": -26.0,
   "type": "addition"
  }
 ]
}

* * *

{
 "reactant": "C#CC[Si](C)(C)Cl.C=COC",
 "reactions_kcal_mol": [
  {
   "product": "COCCC=C=C[Si](C)(C)Cl",
   "barrier": 33.9,
   "reaction_energy": -23.1,
   "type": "addition"
  },
  {
   "product": "C=C([C@@H]1C[C@@H]1OC)[Si](C)(C)Cl",
   "barrier": 47.9,
   "reaction_energy": -23.8
  },
  {
   "product": "COC1C=C([Si](C)(C)Cl)CC1",
   "barrier": 57.9,
   "reaction_energy": -50.1
  },
  {
   "product": "C=C(C[Si](C)(C)Cl)C(=C)OC",
   "barrier": 77.2,
   "reaction_energy": -39.7,
   "type": "addition"
  }
 ]
}

* * *

{
 "reactant": "CN.C[Si](C)(Cl)CCC#N",
 "reactions_kcal_mol": [
  {
   "product": "CN.C[Si](C)(Cl)CC=C=N",
   "barrier": 38.7,
   "reaction_energy": 26.3
  },
  {
   "product": "CNC(=N)CC[Si](C)(C)Cl",
   "barrier": 51.7,
   "reaction_energy": -13.5,
   "type": "addition"
  },
  {
   "product": "CCC#N.C[Si](C)(Cl)CN",
   "barrier": 82.6,
   "reaction_energy": 0.2
  },
  {
   "product": "C/N=C(\\N)CC[Si](C)(C)Cl",
   "barrier": 85.0,
   "reaction_energy": -14.1
  },
  {
   "product": "C[Si](C)(Cl)CCC(=N)CN",
   "barrier": 93.1,
   "reaction_energy": -8.2,
   "type": "addition"
  }
 ]
}

* * *

{
 "reactant": "CN.C[Si](C)(Cl)CS",
 "reactions_kcal_mol": [
  {
   "product": "C.CN[Si](C)(Cl)CS",
   "barrier": 56.5,
   "reaction_energy": -17.5
  }
 ]
}

* * *

{
 "reactant": "CN.C[Si](C)(Cl)CO.O",
 "reactions_kcal_mol": [
  {
   "product": "CNC[Si](C)(C)Cl.O.O",
   "barrier": 61.2,
   "reaction_energy": -9.6
  }
 ]
}

* * *

{
 "reactant": "BC.C=CC[Si](C)(C)Cl",
 "reactions_kcal_mol": [
  {
   "product": "CBCCC[Si](C)(C)Cl",
   "barrier": -6.4,
   "reaction_energy": -32.6,
   "type": "addition"
  },
  {
   "product": "C=CC[SiH](C)C.CBCl",
   "barrier": 15.8,
   "reaction_energy": 2.7
  },
  {
   "product": "C=CC[Si](C)(Cl)CBC.[H][H]",
   "barrier": 24.9,
   "reaction_energy": -2.2
  },
  {
   "product": "BC(=C)C[Si](C)(C)Cl.C",
   "barrier": 27.8,
   "reaction_energy": -6.4
  },
  {
   "product": "BC(C=C)[Si](C)(C)Cl.C",
   "barrier": 28.9,
   "reaction_energy": -6.0
  },
  {
   "product": "BC[Si](C)(C)Cl.C=CC",
   "barrier": 73.2,
   "reaction_energy": -4.3
  }
 ]
}

* * *

{
 "reactant": "BC.C[Si](C)(Cl)CS",
 "reactions_kcal_mol": [
  {
   "product": "CBCl.C[SiH](C)CS",
   "barrier": 15.0,
   "reaction_energy": 2.8
  },
  {
   "product": "CBC[Si](C)(Cl)CS.[H][H]",
   "barrier": 24.5,
   "reaction_energy": -1.7
  },
  {
   "product": "BC(S)[Si](C)(C)Cl.C",
   "barrier": 29.1,
   "reaction_energy": -6.3
  }
 ]
}

* * *

{
 "reactant": "BC.CC[Si](C)(C)Cl",
 "reactions_kcal_mol": [
  {
   "product": "CBC[Si](C)(Cl)CC.[H][H]",
   "barrier": 22.3,
   "reaction_energy": -2.1
  },
  {
   "product": "CBC(C)[Si](C)(C)Cl.[H][H]",
   "barrier": 22.6,
   "reaction_energy": -1.1
  },
  {
   "product": "BC(C)[Si](C)(C)Cl.C",
   "barrier": 27.4,
   "reaction_energy": -5.0
  },
  {
   "product": "BC[Si](C)(Cl)CC.C",
   "barrier": 31.3,
   "reaction_energy": -5.8
  },
  {
   "product": "BCC[Si](C)(C)Cl.C",
   "barrier": 32.4,
   "reaction_energy": -2.6
  },
  {
   "product": "CB[Si](C)(C)Cl.CC",
   "barrier": 82.1,
   "reaction_energy": 4.8
  }
 ]
}

* * *

{
 "reactant": "BC.CC#CC[Si](C)(C)Cl",
 "reactions_kcal_mol": [
  {
   "product": "CB/C(C)=C/C[Si](C)(C)Cl",
   "barrier": -2.0,
   "reaction_energy": -47.0,
   "type": "addition"
  },
  {
   "product": "CBCl.CC#CC[SiH](C)C",
   "barrier": 15.3,
   "reaction_energy": 2.7
  },
  {
   "product": "BC(C[Si](C)(C)Cl)=C(C)C",
   "barrier": 16.6,
   "reaction_energy": -35.9
  },
  {
   "product": "BCl.CC#CC[Si](C)(C)C",
   "barrier": 38.7,
   "reaction_energy": 5.2
  }
 ]
}

* * *

{
 "reactant": "BC.COCC[Si](C)(C)Cl",
 "reactions_kcal_mol": [
  {
   "product": "CBC[Si](C)(Cl)CCOC.[H][H]",
   "barrier": 23.9,
   "reaction_energy": -0.7
  },
  {
   "product": "CBC(COC)[Si](C)(C)Cl.[H][H]",
   "barrier": 24.8,
   "reaction_energy": -1.6
  },
  {
   "product": "CBC(C[Si](C)(C)Cl)OC.[H][H]",
   "barrier": 26.7,
   "reaction_energy": 3.7
  }
 ]
}

* * *

{
 "reactant": "BC.C=C(C)C[Si](C)(C)Cl",
 "reactions_kcal_mol": [
  {
   "product": "CBC(C)(C)C[Si](C)(C)Cl",
   "barrier": 3.7,
   "reaction_energy": -28.4,
   "type": "addition"
  },
  {
   "product": "BCC(C)(C)C[Si](C)(C)Cl",
   "barrier": 16.5,
   "reaction_energy": -21.2
  },
  {
   "product": "C=C(C)C[Si](C)(Cl)CBC.[H][H]",
   "barrier": 22.8,
   "reaction_energy": -1.6
  },
  {
   "product": "BCCC(C)C[Si](C)(C)Cl",
   "barrier": 76.9,
   "reaction_energy": -17.0,
   "type": "addition"
  }
 ]
}